Easiest calculated reactions found for CC(=O)OO, by partner (gas phase, electronic energies; reactants and products apart; closed-shell steps only; machine-learned potential)

| partner | products | barrier (kcal/mol) | reaction energy (kcal/mol) |
|---|---|---|---|
| formaldehyde oxide | CC1(OO)OCOO1 | -0.1 ± 0.3 | -40.6 ± 0.3 |
| methylenetrimethylphosphorane | CC([O-])(C[P+](C)(C)C)OO | 0.1 ± 0.7 | -9.9 ± 0.7 |
| trimethylamine | CC(=O)O.C[N+](C)(C)[O-] | 7.9 ± 0.6 | -17.8 ± 0.6 |
| N,N-dimethylvinylamine | CC(=O)OC(CO)N(C)C | 9.5 ± 0.7 | -75.2 ± 0.7 |
| dimethylamine | CC(=O)O.C[NH+](C)[O-] | 10.8 ± 0.6 | -14.5 ± 0.6 |
| diazomethane | C=O.CC(=O)O.N#N | 13.2 ± 0.6 | -110.2 ± 0.6 |
| hydroxyborane | CC(OO)OBO | 15.2 ± 0.5 | -36.4 ± 0.5 |
| methanethiol | CC(=O)O.C[SH]=O | 15.7 ± 0.5 | -38.8 ± 0.5 |
| cyclopentadiene | C1=C[C@@H]2O[C@@H]2C1.CC(=O)O | 16.4 ± 0.4 | -44.0 ± 0.4 |
| isoprene | C=C(C)C1CO1.CC(=O)O | 17.5 ± 0.4 | -44.9 ± 0.4 |
| pyrrole | CC(=O)O.N=C/C=C\C=O | 17.5 ± 0.7 | -37.6 ± 0.7 |
| acetic acid | CC(=O)OC(C)(O)OO | 18.4 ± 0.4 | 2.4 ± 0.4 |
| vinyl alcohol | CC(=O)O.OC1CO1 | 18.4 ± 0.3 | -48.9 ± 0.3 |
| methyl vinyl ether | CC(=O)O.COC1CO1 | 19.0 ± 0.4 | -48.2 ± 0.4 |
| 1,3-butadiene | C=CC1CO1.CC(=O)O | 21.3 ± 0.4 | -45.2 ± 0.4 |
| ammonia | CC(=O)O.[NH3+][O-] | 23.1 ± 0.4 | 3.3 ± 0.4 |
| boron trifluoride | CC(=O)OOB(F)F.F | 23.4 ± 0.7 | 9.9 ± 0.6 |
| formonitrile oxide | CC1(OO)OC=NO1 | 24.4 ± 0.6 | -25.9 ± 0.6 |
| phenol | CC(=O)O.O=C1C=CC=CC1O | 24.6 ± 0.6 | -40.4 ± 0.5 |
| methyl azide | CN1N=NOC1(C)OO | 27.3 ± 0.7 | 11.6 ± 0.7 |
| pyridine | C1=C[C@@H]2O[C@@H]2N=C1.CC(=O)O | 30.8 ± 0.8 | -21.4 ± 0.8 |
| ozone | CC1(OO)OOOO1 | 30.8 ± 0.5 | 20.4 ± 0.4 |
| hydroxylamine | CC(=O)NO.OO | 35.1 ± 0.5 | 3.0 ± 0.5 |
| hydrogen fluoride | CC(O)(F)OO | 36.2 ± 0.4 | -0.7 ± 0.4 |
| hydrogen peroxide | CC(O)(OO)OO | 38.2 ± 0.3 | -2.7 ± 0.3 |
| ethanol | CCOC(C)=O.OO | 38.6 ± 0.3 | 0.4 ± 0.3 |
| performic acid | CC(=O)OOC(O)OO | 38.8 ± 0.4 | -0.3 ± 0.4 |
| silane | CC(=O)OO[SiH3].[H][H] | 39.9 ± 0.4 | -9.6 ± 0.4 |
| water | CC(O)(O)OO | 40.9 ± 0.3 | 0.8 ± 0.3 |
| hydrogen cyanide | C=C(OO)OC=N | 50.0 ± 0.5 | 20.7 ± 0.5 |